Isomers, calculated energies in kcal/mol (electronic energies, gas phase; best shapes found; machine-learned potential, ±0.7 kcal/mol)

isomer,energy
C=CC1=C(C)C(N=C)CC1,0
C=NC1CC/C(=C/C)C1=C,5
C[C@@H]1CN2CC3=C1CC[C@@H]32,52

isomer,energy
CCNC(=O)NN,0
NCCC(=O)NN,6
NCC/C(O)=N/N,16
NCC/C(O)=N\N,20
NNC1(O)CCN1,34

isomer,energy
C=CC(=S)C(C)(F)CN=C,0
C=C/C(SCN=C)=C(/C)F,1
C=NCSC1=CCC1(C)F,9

isomer,energy
CC(=O)C(O)(O)C(F)CBr,0
C/C(O)=C/C(F)C(O)(O)Br,8
C[C@@]1(O)[C@H](Br)[C@H](F)C1(O)O,12